Loss of hydrogen cyanide, calculated barrier and reaction energy (gas phase, no zero-point energy; products apart; closed-shell steps only; from a machine-learned potential)

(barrier, reaction energy; kcal/mol)
C=N[C@]1(C)C[C@H](F)C=N1 | C#N.CC1=NCC(F)C1 | 42.9 ± 0.6 | -0.5 ± 0.6
N=CCC(O)C(=O)Cl | C#N.CC(O)C(=O)Cl | 102.6 ± 0.6 | +8.7 ± 0.6
CC1(Br)ON=CPC1=O | C#N.CC1(Br)OPC1=O | 54.2 ± 0.6 | -20.1 ± 0.6
C=NOC(=O)[C@H]1CNC[C@@H]1P | C#N.O=C(O)[C@H]1CNC[C@@H]1P | 55.7 ± 0.8 | -32.5 ± 0.8
N#CC(=O)[SiH]1CC1 | C#N.O=C=[Si]1CC1 | 57.3 ± 0.5 | +14.8 ± 0.5
C=NC1(C#CC)CC(=S)O1 | C#N.CC=C=C1CC(=S)O1 | 47.6 ± 0.7 | +9.8 ± 0.7
CO/N=C(\C)CC=N | C#N.CON=C(C)C | 97.0 ± 0.7 | +7.8 ± 0.6
C=C(C=N)CC | C#N.C=CCC | 105.8 ± 2.0 | +14.4 ± 0.4
N=COC[C@H]1C[C@H]1O | C#N.OC[C@H]1C[C@H]1O | 68.6 ± 0.6 | +13.4 ± 0.6
C=CC(CC)(CC)N=C | C#N.CC=C(CC)CC | 42.3 ± 0.7 | -1.1 ± 0.6
N=CC1(SC=S)NC1=O | C#N.NC(=C=O)SC=S | 43.8 ± 0.6 | +2.3 ± 0.6
C=NC/C(=C/ON)C(N)N | C#N.C=C(CON)C(N)N | 44.8 ± 0.7 | +1.8 ± 0.7